Computed reactant, transition state and product (electronic energies, gas phase; ±0.6 kcal/mol)

C[C@H]1C(=O)[C@H](C)[C@H]2O[C@H]21 → CC1=C[C@@H](O)[C@@H](C)C1=O

Reactant (Å):
C -1.040 -1.820 1.441
C -0.045 -1.032 0.605
C -0.704 -0.363 -0.606
O -1.522 -0.892 -1.317
C -0.158 1.050 -0.810
C 0.786 1.084 -2.009
C 0.537 1.338 0.492
O -0.323 1.164 1.624
C 0.611 0.121 1.312
H -1.586 -2.517 0.809
H -1.755 -1.141 1.902
H -0.533 -2.378 2.226
H 0.729 -1.701 0.213
H -0.997 1.727 -0.970
H 0.257 0.777 -2.908
H 1.176 2.089 -2.161
H 1.632 0.412 -1.863
H 1.259 2.139 0.574
H 1.387 -0.037 2.049

Transition state (Å), 56.9 kcal/mol above it:
C -1.232 -1.703 1.329
C 0.029 -1.167 0.674
C -0.222 -0.646 -0.750
O -0.825 -1.245 -1.614
C 0.301 0.732 -0.829
C 0.325 1.520 -2.103
C 1.139 0.939 0.317
O -0.192 1.180 1.525
C 0.667 0.027 1.360
H -1.685 -2.453 0.685
H -1.950 -0.900 1.483
H -1.011 -2.155 2.294
H 0.783 -1.956 0.603
H -0.518 1.141 0.219
H -0.586 1.327 -2.663
H 0.393 2.589 -1.910
H 1.164 1.234 -2.738
H 1.874 1.712 0.472
H 1.258 -0.155 2.248

Product (Å), at -14.7 kcal/mol:
C -1.424 -1.513 1.169
C -0.067 -1.054 0.663
C -0.102 -0.674 -0.812
O -0.596 -1.330 -1.702
C 0.574 0.635 -0.981
C 0.750 1.253 -2.322
C 0.938 1.091 0.226
O -0.340 0.853 2.261
C 0.533 0.186 1.361
H -1.748 -2.378 0.595
H -2.177 -0.734 1.048
H -1.379 -1.774 2.223
H 0.640 -1.884 0.746
H -1.077 1.206 1.757
H -0.218 1.369 -2.810
H 1.234 2.224 -2.253
H 1.345 0.601 -2.961
H 1.436 2.032 0.416
H 1.390 -0.085 1.975

Bond lengths, start to saddle to product (Å; atoms in order): C5–H14 1.09, 1.39, 3.25; C7–O8 1.43, 1.81, 2.42; O8–H14 2.74, 1.35, 0.96


C[C@H]1COC[C@@]1(F)C#N → CC1=C(C#N)COC1.F (loss of hydrogen fluoride)

Reactant (Å):
C -1.550 -0.829 0.521
C -0.325 0.047 0.706
C 0.968 -0.733 0.959
O 2.012 0.098 0.478
C 1.532 0.582 -0.755
C 0.067 0.945 -0.492
F -0.025 2.276 -0.120
C -0.772 0.767 -1.685
N -1.417 0.583 -2.626
H -1.713 -1.429 1.415
H -1.428 -1.506 -0.323
H -2.442 -0.231 0.348
H -0.481 0.747 1.527
H 1.151 -0.938 2.010
H 0.954 -1.679 0.404
H 2.109 1.450 -1.058
H 1.583 -0.194 -1.526

Transition state (Å), 62.4 kcal/mol above it:
C -1.590 -0.944 0.603
C -0.275 -0.229 0.458
C 1.037 -0.850 0.903
O 2.038 0.024 0.396
C 1.551 0.601 -0.792
C 0.061 0.597 -0.632
F -0.210 2.208 0.414
C -0.822 0.974 -1.690
N -1.520 1.175 -2.591
H -1.798 -1.152 1.650
H -1.575 -1.895 0.068
H -2.406 -0.343 0.207
H -0.319 0.988 0.917
H 1.152 -0.901 1.982
H 1.146 -1.859 0.485
H 1.974 1.591 -0.923
H 1.776 -0.022 -1.670

Product (Å), at 1.9 kcal/mol:
C -1.574 -0.947 0.526
C -0.233 -0.477 0.095
C 1.039 -0.904 0.762
O 2.070 -0.139 0.154
C 1.580 0.503 -1.014
C 0.086 0.344 -0.917
F -0.434 1.919 2.001
C -0.830 0.932 -1.834
N -1.567 1.420 -2.584
H -1.773 -0.627 1.549
H -1.613 -2.038 0.511
H -2.357 -0.562 -0.121
H -0.283 1.645 1.133
H 1.033 -0.702 1.835
H 1.210 -1.976 0.614
H 1.901 1.545 -1.009
H 1.968 0.024 -1.918

Bond lengths, start to saddle to product (Å; atoms in order): C2–H13 1.09, 1.30, 2.36; C6–F7 1.39, 1.94, 3.36; F7–H13 2.29, 1.32, 0.92


CC1([n+]2[c-]c(N)sn2)CO1 → CC(=O)Cc1nnsc1N

Reactant (Å):
C 2.031 -0.314 1.178
C 1.017 0.511 0.451
N -0.003 -0.267 -0.247
C -1.323 0.028 -0.212
C -1.924 -0.916 -1.048
N -3.277 -1.036 -1.264
N 0.506 -1.276 -0.972
S -0.760 -1.982 -1.705
C 0.661 1.866 0.833
O 1.502 1.594 -0.310
H 2.578 -0.941 0.477
H 1.543 -0.953 1.911
H 2.725 0.351 1.683
H -3.780 -0.210 -0.988
H -3.567 -1.403 -2.154
H -0.329 2.224 0.596
H 1.176 2.313 1.674

Transition state (Å), 36.2 kcal/mol above it:
C 1.879 -0.212 1.279
C 1.261 0.655 0.202
N 0.293 -0.264 -0.595
C -0.975 -0.024 -0.198
C -1.782 -0.924 -0.882
N -3.139 -1.088 -0.748
N 0.616 -1.188 -1.455
S -0.799 -1.906 -1.896
C 0.287 1.678 0.565
O 2.058 1.491 -0.425
H 2.583 -0.897 0.812
H 1.126 -0.782 1.822
H 2.422 0.431 1.968
H -3.592 -0.304 -0.309
H -3.638 -1.445 -1.544
H -0.110 2.251 -0.251
H 0.285 2.116 1.558

Product (Å), at -65.3 kcal/mol:
C 1.536 0.130 1.571
C 1.187 1.289 0.676
N 0.857 -0.788 -1.442
C -0.206 -0.208 -0.814
C -1.338 -0.993 -0.821
N -2.556 -0.723 -0.227
N 0.645 -1.953 -1.925
S -0.962 -2.439 -1.636
C -0.053 1.147 -0.203
O 1.826 2.315 0.662
H 1.973 -0.665 0.967
H 0.641 -0.275 2.045
H 2.252 0.455 2.318
H -2.776 0.259 -0.166
H -3.333 -1.251 -0.585
H -0.008 1.930 -0.958
H -0.908 1.356 0.445

Bond lengths, start to saddle to product (Å; atoms in order): C2–N3 1.46, 1.55, 2.98; C9–O10 1.44, 2.04, 2.37; C4–C9 2.90, 2.25, 1.49